Calculated reactions (gas phase, electronic energies; relative to separate molecules; machine-learned potential)

O=C1OCC2=C1[CH2:1][CH2:2]2 → O=C1OCC(=[CH2:2])C1=[CH2:1] (ring opening): broken C1–C2; Ea = 1.47 ± 0.01 eV, reaction energy -0.90 ± 0.01 eV

O=[C:1]1C2=[C:4](CC2)[CH2:3][O:2]1 → O=[C:1]=C1CC[CH:4]1[CH:3]=[O:2] (rearrangement): broken C1–O2, C3–H5; formed C4–H5; Ea = 2.39 ± 0.01 eV, reaction energy 0.44 ± 0.01 eV

O=[C:1]1C2=[C:3](CC2)C[O:2]1 → O=[C:1]=C1CC[C:3]12C[O:2]2 ([1,3] shift of a group): broken C1–O2; formed O2–C3; Ea = 2.83 ± 0.01 eV, reaction energy 1.30 ± 0.01 eV

O=[C:1]1C2=C(CC2)[CH2:3][O:2]1 → O=[C:1]=C1CC/C1=[CH:3]/[OH:2] (rearrangement): broken C1–O2, C3–H4; formed O2–H4; Ea = 3.19 ± 0.01 eV, reaction energy 0.72 ± 0.01 eV

C1OC(=[O:1])C2=C1[CH2:2]C2 → C1OC([OH:1])=C2C[CH:2]=C12 ([1,5] hydrogen shift): broken C2–H3; formed O1–H3; Ea = 4.18 ± 0.01 eV, reaction energy 1.40 ± 0.01 eV

C1CC2=C1C(=[O:1])O[CH2:2]2 → C1CC2=[CH:2]OC([OH:1])=C12 ([1,5] hydrogen shift): broken C2–H3; formed O1–H3; Ea = 4.52 ± 0.02 eV, reaction energy 0.72 ± 0.01 eV

---

C[C@@:2]12N[C@@H:3]1C2=O.O=C/C=[CH:1]\F → C[C:2]1=[NH+][C@H:3]([C@@H:1](F)/C=C/[O-])C1=O (two become one): broken C2–C3; formed C1–C3; Ea = 0.85 ± 0.04 eV, reaction energy -0.52 ± 0.09 eV

C[C@@:3]12N[C@@H:4]1C2=[O:5].O=C/[CH:1]=[CH:2]\F → C[C@@:3]12N[CH:4]=C1[O:5][C@@H:2](F)[C@H:1]2C=O (two become one): broken C3–C4; formed C1–C3, C2–O5; Ea = 1.04 ± 0.03 eV, reaction energy -1.56 ± 0.03 eV

C[C@]12C(=O)[C@H]1[NH:3]2.O=C/[CH:1]=[CH:2]\F → C[C@]12C(=O)[C@H]1[N:3]2[C@@H:2](F)[CH2:1]C=O (addition): broken N3–H4; formed C1–H4, C2–N3; Ea = 1.78 ± 0.03 eV, reaction energy -1.07 ± 0.03 eV

C[C@@]12N[C@@H]1[C:3]2=[O:4].O=[CH:1]/C=[CH:2]\F → C[C@@]12N[C@@H]1[C@@:3]2([C@@H:2](F)C=[C:1]=O)[OH:4] (addition): broken C1–H5; formed C2–C3, H5–O4; Ea = 2.15 ± 0.03 eV, reaction energy -0.64 ± 0.03 eV

---

C[N:1]1C=C[C:2]12CN2 → C/[N:1]=C/C=[C:2]1\CN1 (ring opening): broken N1–C2; Ea = 1.17 ± 0.02 eV, reaction energy -0.57 ± 0.02 eV

C[N:1]1C=C[C:2]12CN2 → C/[N:1]=C/C=[C:2]1/CN1 (ring opening): broken N1–C2; Ea = 1.43 ± 0.02 eV, reaction energy -0.51 ± 0.02 eV

CN1C=C[C:1]12[CH2:2][NH:3]2 → CN1C=C/[C:1]1=[CH:2]\[NH2:3] (rearrangement): broken C1–N3, C2–H4; formed N3–H4; Ea = 2.59 ± 0.09 eV, reaction energy -0.61 ± 0.02 eV

C[N:1]1C=[CH:2][C:3]12[CH2:4][NH:5]2 → C/[N:1]=C/[CH:2]1[C:3](=[NH:5])[CH2:4]1 (rearrangement): broken N1–C3, C4–N5; formed C2–C4; Ea = 2.75 ± 0.09 eV, reaction energy -0.73 ± 0.02 eV

C[N:1]1C=[CH:2][C:3]12C[NH:4]2 → C/[N:1]=C/[CH2:2][C:3]1=[N:4]C1 (rearrangement): broken N1–C3, N4–H5; formed C2–H5; Ea = 3.19 ± 0.02 eV, reaction energy -0.60 ± 0.02 eV

CN1C=[CH:1][C:2]12C[NH:3]2 → CN(C=[CH2:1])[C:2]1=[N:3]C1 (rearrangement): broken C1–C2, N3–H4; formed C1–H4; Ea = 3.87 ± 0.02 eV, reaction energy -0.71 ± 0.02 eV

---

CC1(N)[C:1](C)=[CH:2]1.CC1=[N:3]OS[CH2:4]1 → CC1=[CH:4]SO[N:3]1[C@@H:2]1[C@](C)(N)[C@H:1]1C (addition): broken C4–H5; formed C1–H5, C2–N3; Ea = 1.64 ± 0.04 eV, reaction energy -1.19 ± 0.04 eV